Computed activation energies (gas phase, no zero-point energy; closed-shell steps only; from a machine-learned potential)

# C/N=C(\CC=N)NCO

| product | barrier (kJ/mol) |
|---|---|
| C=O.CNC(=N)CC=N | 93 ± 3 |
| C=N[C@@]1(NCO)C[C@H]1N | 194 ± 3 |
| C/N=C1\CC(N)N1CO | 194 ± 3 |
| C=CN.CN=C=NCO | 200 ± 3 |
| C=N/C(CC=N)=N/C.O | 260 ± 3 |

# C=CC(C)(S)/N=C/Cl

| product | barrier (kJ/mol) |
|---|---|
| C=CC(C)([S-])/[NH+]=C/Cl | 143 ± 2 |
| C/C=C(\C)S.N#CCl | 214 ± 3 |

# C=C=CNC(O)(F)CBr

| product | barrier (kJ/mol) |
|---|---|
| C=C=CNC(=O)CBr.F | 127 ± 3 |
| C=CC=N.O=C(F)CBr | 163 ± 3 |
| C=C=CN/C(O)=C\Br.F | 178 ± 3 |
| C=C=CN.O=C(F)CBr | 186 ± 3 |
| CC1=CNC(F)(CBr)O1 | 237 ± 3 |
| C=C=C/N=C(/F)CBr.O | 261 ± 3 |

# OC1=CN=C=C1C=S

| product | barrier (kJ/mol) |
|---|---|
| O=C1C=NC=C1C=S | 351 ± 9 |

# SCSSC1OCNS1

| product | barrier (kJ/mol) |
|---|---|
| C=S.SSC1OCNS1 | 205 ± 3 |
| SSCSC1OCNS1 | 229 ± 3 |
| C1=[S+]NCO1.[S-]SCS | 247 ± 9 |
| SCSC1SNCOS1 | 276 ± 3 |
| S=CSNCOSCS | 295 ± 3 |

# OC1(O)CCC1=S

| product | barrier (kJ/mol) |
|---|---|
| O=C(O)C1(S)CC1 | 95 ± 2 |
| C=C(S)CC(=O)O | 191 ± 2 |
| O.O=C1CCC1=S | 195 ± 2 |
| O=C(O)CCC=S | 243 ± 9 |
| CCC(=S)C(=O)O | 287 ± 2 |